Calculated reactions (electronic energies, gas phase; relative to separate molecules; closed-shell steps only)

Start: CC(C=O)NN.ClC1(Br)C=NC1

| product | barrier (eV) |
|---|---|
| C/C(=C/O[C@H]1NC[C@]1(Cl)Br)NN | 1.37 ± 0.04 |
| C[C@H](C=O)N(N)/C=N\C[C@@H](Cl)Br | 2.44 ± 0.04 |


Start: CCCCC/C=C(\C)N

| product | barrier (eV) |
|---|---|
| CCCCCCC(C)=N | 2.84 ± 0.03 |


Start: C/C=C(/C)OCNCC

| product | barrier (eV) |
|---|---|
| CCNCC(C)C(C)=O | 2.00 ± 0.03 |
| C=CC(C)=O.CCNC | 2.24 ± 0.03 |


Start: CCC#CC(N)CO

| product | barrier (eV) |
|---|---|
| C=O.CCC=C=CN | 2.15 ± 0.02 |
| C=C(N)C#CCC.O | 3.14 ± 0.02 |
| CCC(N)=C=CCO | 3.30 ± 0.09 |
| CCC#C/C=C/O.N | 3.33 ± 0.02 |
| CC/C(O)=C1/CC1N | 3.36 ± 0.03 |
| CC/C=C1/NC1CO | 3.91 ± 0.02 |
| C=O.CCC#CCN | 4.15 ± 0.02 |


Start: CCC(C)CNCC(C)=O

| product | barrier (eV) |
|---|---|
| C=C(O)CNCC(C)CC | 3.08 ± 0.03 |
| CC(C)=O.CCC(C)C=N | 3.48 ± 0.09 |
| C.C=NCC(C)CC.[C-]#[O+] | 3.61 ± 0.03 |
| C=NCC(C)=O.CCCC | 4.60 ± 0.03 |


Start: CC(=O)CC(C)C(=N)Cl

| product | barrier (eV) |
|---|---|
| CC(=O)CC(C)C#N.Cl | 1.77 ± 0.03 |
| CC1=C[C@H](C)[C@@](N)(Cl)O1 | 1.96 ± 0.03 |
| CC1=C(Cl)NC(C)(O)C1 | 2.09 ± 0.03 |
| CC(=O)CC(C)=C=N.Cl | 2.15 ± 0.03 |
| C=C1C[C@H](C)[C@](N)(Cl)O1 | 2.16 ± 0.03 |
| C=C(O)CC(C)C(=N)Cl | 3.04 ± 0.03 |
| CC(=O)C/C(C)=C(/N)Cl | 3.27 ± 0.03 |
| CCCC(C)=O.N#CCl | 4.20 ± 0.03 |


Start: C=C(N)N(C)C(C)(N)O

| product | barrier (eV) |
|---|---|
| C/N=C(\C)N.CC(N)=O | 1.29 ± 0.03 |
| C=C(N)NC.CC(N)=O | 1.73 ± 0.03 |
| C=C(N)N(C)C(C)=O.N | 1.95 ± 0.03 |
| C/N=C(\C)N.C=C(N)O | 2.06 ± 0.03 |


Start: BCCC#CCC

| product | barrier (eV) |
|---|---|
| BC(CC)=C1CC1 | 0.82 ± 0.02 |
| CCC1=CCCB1 | 2.28 ± 0.02 |
| B=C.C=C=CCC | 2.97 ± 0.03 |
| BC1C/C1=C\CC | 3.22 ± 0.02 |